Addition: 6 computed examples (electronic energies, gas phase; relative to the pair in contact; machine-learned potential, ±0.7 kcal/mol)

reaction energy in kcal/mol
O=C(Cl)CBr.O=[N+]=O | O=[N+](O)O/C(Cl)=C/Br | +36
CC#[O+].CC(C)(C)CC(=O)Cl | CC(=[OH+])O/C(Cl)=C\C(C)(C)C | +6
CC#[O+].O=C(Cl)CC1CO1 | CC(=[OH+])O/C(Cl)=C\C1CO1 | +10
C=C(C)CC(=O)Cl.[C-]#N | C=C(C[C-]=N)CC(=O)Cl | +46
C[C+](C)C.NC(=O)CC(=O)Cl | CC(C)(C)/[O+]=C(\Cl)CC(N)=O | -3
Cc1ccc(CC(=O)Cl)cc1.[BH4-] | [BH3-][C@@]1(CC(=O)Cl)C=C[C@H](C)C=C1 | +2